Lowest calculated barriers found (gas phase, electronic energies; products apart; ±1.2 kJ/mol)

# C=COC(=O)CO
1. O=CCC(=O)CO; activation energy 223 kJ/mol   ΔE = 1 kJ/mol  ([1,3] shift of a group)
2. CC1OCC(=O)O1; activation energy 241 kJ/mol   ΔE = -64 kJ/mol
3. C#C.O=C(O)CO; activation energy 258 kJ/mol   ΔE = 122 kJ/mol  (loss of acetylene)
4. C=CO/C(O)=C\O; activation energy 327 kJ/mol   ΔE = 113 kJ/mol  ([1,3] hydrogen shift)